Computed reactions, easiest found (electronic energies, gas phase; reactants and products apart; closed-shell steps only; ±0.7 kcal/mol)

reactant: CC[C@H](C=O)[C@@](C)(N)CC
product: C=C.CCC(C)(N)/C=C/O
reaction energy: +34.0 kcal/mol
barrier: 62.1 kcal/mol

reactant: CC[C@H](C=O)[C@@](C)(N)CC
product: CC/C(=C/O)C(C)(N)CC
reaction energy: +9.8 kcal/mol
barrier: 72.7 kcal/mol

reactant: CC[C@H](C=O)[C@@](C)(N)CC
product: CC[C@@H]1[C@H](O)CC[C@]1(C)N
reaction energy: -8.0 kcal/mol
barrier: 78.2 kcal/mol

reactant: CC[C@H](C=O)[C@@](C)(N)CC
product: CCCC(C)(N)CCC=O
reaction energy: +0.6 kcal/mol
barrier: 96.0 kcal/mol

reactant: CC[C@H](C=O)[C@@](C)(N)CC
product: CC.CCC(C=O)C(C)=N
reaction energy: +13.9 kcal/mol
barrier: 102.2 kcal/mol

---

reactant: C1=NCC=NN=1.CC(=N)C(N)S
product: C/C(NC1CN=C=NN1)=C(/N)S
reaction energy: -13.3 kcal/mol
barrier: 33.4 kcal/mol

reactant: C1=NCC=NN=1.CC(=N)C(N)S
product: CC(=N)[C@H](S)N[C@H]1CNC#[N+][N-]1
reaction energy: -5.3 kcal/mol
barrier: 38.0 kcal/mol

reactant: C1=NCC=NN=1.CC(=N)C(N)S
product: CC(=N)[C@H](S)N[C@@H]1CN=C=NN1
reaction energy: -15.6 kcal/mol
barrier: 42.4 kcal/mol

---

reactant: C#C[C@]1(N)OC[C@@H]1C
product: C#C/C(N)=C\C.C=O
reaction energy: +12.1 kcal/mol
barrier: 41.8 kcal/mol

---

reactant: NNP(Cl)C=C=S
product: [S-]C1=CP(Cl)N[NH2+]1
reaction energy: -0.5 kcal/mol
barrier: 7.7 kcal/mol

reactant: NNP(Cl)C=C=S
product: NN/P=C\C(=S)Cl
reaction energy: +16.1 kcal/mol
barrier: 37.8 kcal/mol

reactant: NNP(Cl)C=C=S
product: Cl.N/N=P\C=C=S
reaction energy: +32.1 kcal/mol
barrier: 39.4 kcal/mol

reactant: NNP(Cl)C=C=S
product: N=[NH+]P(Cl)/C=C/[S-]
reaction energy: +39.5 kcal/mol
barrier: 45.1 kcal/mol

reactant: NNP(Cl)C=C=S
product: NNP(Cl)C#CS
reaction energy: +13.8 kcal/mol
barrier: 59.6 kcal/mol